Addition, calculated reaction energy (gas phase, electronic energies; relative to separate molecules; closed-shell steps only; ±0.6 kcal/mol)

(reaction energy; kcal/mol)
C=C/C=C/c1ccncc1.Cl | ClC/C=C/Cc1ccncc1 | -12
C#N.C=C(C)c1ccc(C#N)cc1 | C/C(CC#N)=C1/C=CC(C#N)=CC1 | 4
C=CC(=C)C.[SiH4] | C=CC(C)(C)[SiH3] | -24
C=C/C=C\CC(C)=O.Cl | CC(=O)CC/C=C\CCl | -16
C=C/C=C\F.CN | CNC(C)/C=C\F | -17
C=C/C=C/S.F | FCC/C=C/S | -8
C=C(C)c1ccccc1.Cl | C/C(CCl)=C1\C=CC=CC1 | 15
C=C(C)c1cccs1.NO | CC(C)(NO)c1cccs1 | -20
CC(=C=N)SS.O=C1CNSC1 | C[C@](C#N)(O[C@@H]1CNSC1)SS | -28
C#N.C=C/C=C\C | CC/C=C\CC#N | -25
C=CC.CC(=O)O | C=CCC(C)(O)O | 0
C=C(C)B(O)O.c1ccncc1 | C=C(CC1C=CCN=C1)B(O)O | 11
C=C/C=C/B(O)O.Cl | C=CC(Cl)CB(O)O | -17
C=C/C=C/CC(=O)O.C=CO | C=CC(CC=O)CCC(=O)O | -28
C#N.C=C/C=C/N(C)C | C=C=CC(C=N)N(C)C | 12